COS(=O)(=O)OC with 6 partners: lowest computed barriers found (gas phase, no zero-point energy; relative to the pair in contact; products in contact; ±0.6 kcal/mol)

- bromide → CBr.COS(=O)(=O)[O-] (barrier 9.8 kcal/mol, reaction energy -10.9 kcal/mol)
- methoxide → COC.COS(=O)(=O)[O-] (barrier 8.2 kcal/mol, reaction energy -51.2 kcal/mol)
- cyanide → CC#N.COS(=O)(=O)[O-] (barrier 10.4 kcal/mol, reaction energy -51.9 kcal/mol)
- hydroxide → O.[CH2-]OS(=O)(=O)OC (barrier 9.8 kcal/mol, reaction energy +9.4 kcal/mol)
- dihydrogen phosphate → COP(=O)(O)O.COS(=O)(=O)[O-] (barrier 17.6 kcal/mol, reaction energy -6.7 kcal/mol)
- cyanomethanide → C=C=NC.COS(=O)(=O)[O-] (barrier 8.2 kcal/mol, reaction energy -33.8 kcal/mol)